Retro-[2+1] cycloaddition, calculated barrier and reaction energy (electronic energies, gas phase; products apart; from a machine-learned potential)

barrier, reaction energy in eV
- CC/C=C1\C(=O)C1(C)C → CCC=C=C(C)C.[C-]#[O+]: 1.01 ± 0.09, -0.59 ± 0.02
- O=C1CN1OCP → C=NOCP.[C-]#[O+]: 1.01 ± 0.02, -1.18 ± 0.02
- C[C@@]1(F)N[C@]12CC2=O → C=C1NC1(C)F.[C-]#[O+]: 1.78 ± 0.09, -0.72 ± 0.02
- N[SiH2]NC1=NC1O → N#CN[SiH2]N.[CH]O: 2.04 ± 0.02, +2.25 ± 0.02